Loss of water, calculated (gas phase, electronic energies; products apart; closed-shell steps only)

(reaction energy; kcal/mol)
N/C=C\CO | C=CC=N.O | 9.0 ± 0.4
CC(C)(O)C(O)(O)CO | CC(C)(O)C(=O)CO.O | 9.8 ± 0.4
CC(=O)C/C=C\CO | C=C/C=C/C(C)=O.O | 6.0 ± 0.3
C[C@@H]1C[C@@]1(O)PO | CC1C/C1=P\O.O | 14.5 ± 0.5
CC(O)/C(=C\CC=O)CCl | C/C=C(\C=C/C=O)CCl.O | 8.5 ± 0.7
NC/C=C\CO | C=C/C=C/N.O | 0.0 ± 0.4
O=C(O)Cc1ccccc1 | O.O=C=Cc1ccccc1 | 34.1 ± 0.4
Nc1ccc(CC(=O)O)cc1 | Nc1ccc(C=C=O)cc1.O | 34.5 ± 0.8
C/C=C(/O)CSC(O)CBr | C/C=C(/O)CS/C=C/Br.O | 16.6 ± 0.7
C[C@@H](O)[C@@](O)(F)CF | C=CC(O)(F)CF.O | 17.9 ± 0.6
OC/C=C/c1ccncc1 | C=C=Cc1ccncc1.O | 21.7 ± 0.7
COCC(=O)O | COC=C=O.O | 46.3 ± 0.2
CC/C=C/CO | C=C=CCC.O | 22.3 ± 0.3
CC[C@@](O)(F)[C@H](C)OC | C/C=C(/F)C(C)OC.O | 25.1 ± 0.6
OC/C=C/CF | C=C/C=C\F.O | 7.2 ± 0.4